Easiest reactions found, calculated (gas phase, electronic energies; reactants and products apart; closed-shell steps only)

C=C1CCC1=S
  C1CC2=C1CS2   reaction energy 35 ± 1 kcal/mol, barrier 54 ± 1 kcal/mol  (ring closure (ring of 4))
  C=C1CC=C1S   reaction energy 7 ± 1 kcal/mol, barrier 60 ± 1 kcal/mol
  S=C1CC12CC2   reaction energy 28 ± 1 kcal/mol, barrier 66 ± 1 kcal/mol
  C=CC(C)=C=S   reaction energy -2 ± 1 kcal/mol, barrier 85 ± 1 kcal/mol

---

C/C=C/C=C(/C)C(=S)N=S
  CC1=C[C@@H]2SC1=NS[C@H]2C   reaction energy -3 ± 2 kcal/mol, barrier 32 ± 2 kcal/mol

---

N=C/N=C\Cl.N=C=NCN
  N#CN(CN)C(N)/N=C\Cl   reaction energy -20 ± 1 kcal/mol, barrier 15 ± 1 kcal/mol  (addition)
  N#CN(CN)C(Cl)NC=N   reaction energy -26 ± 1 kcal/mol, barrier 21 ± 1 kcal/mol  (addition)
  NCN=C=NC(N)/N=C\Cl   reaction energy -13 ± 1 kcal/mol, barrier 30 ± 1 kcal/mol  (addition)

---

CO/C=C(/C=O)CC(C)N
  CO/C=C1\C[C@@H](C)N[C@@H]1O   reaction energy 1 ± 1 kcal/mol, barrier 41 ± 1 kcal/mol
  C=C(C=O)COC.C=CN   reaction energy 29 ± 1 kcal/mol, barrier 67 ± 1 kcal/mol
  CO/C=C\CC(C)NC=O   reaction energy -7 ± 1 kcal/mol, barrier 79 ± 1 kcal/mol
  CO[C@@H]1C[C@H](N)C[C@@H]1C=O   reaction energy -6 ± 1 kcal/mol, barrier 99 ± 1 kcal/mol
  CC=N.CO/C=C(\C)C=O   reaction energy 18 ± 1 kcal/mol, barrier 99 ± 1 kcal/mol

---

CC(C)C(C=S)(CN)CN
  CC(C)C1(CN)CNSC1   reaction energy -6 ± 1 kcal/mol, barrier 68 ± 1 kcal/mol
  C=N.CC(C)C(C=S)CN   reaction energy 22 ± 1 kcal/mol, barrier 98 ± 1 kcal/mol
  CC(C)CC(N)(C=S)CN   reaction energy -3 ± 1 kcal/mol, barrier 106 ± 2 kcal/mol

---

C=CC/C=C(\C)C=C
  CC1=CCC[C@@H]2C[C@H]12   reaction energy -14 ± 1 kcal/mol, barrier 47 ± 1 kcal/mol
  C#C.C=CC(C)C=C   reaction energy 45 ± 1 kcal/mol, barrier 76 ± 1 kcal/mol  (loss of acetylene)
  C=C=C(C)[C@@H]1C[C@H]1C   reaction energy 18 ± 1 kcal/mol, barrier 77 ± 1 kcal/mol
  C=C/C(C)=C/C=C/C   reaction energy -7 ± 1 kcal/mol, barrier 78 ± 1 kcal/mol  ([1,3] hydrogen shift)
  C=CC1=CCC(C)C1   reaction energy -19 ± 1 kcal/mol, barrier 90 ± 1 kcal/mol

---

CN[SiH2]CF.CO[SiH2]N
  CN[SiH2]C.CO[SiH](N)F   reaction energy -68 ± 1 kcal/mol, barrier 52 ± 1 kcal/mol
  C.CN[SiH](CF)O[SiH2]N   reaction energy -57 ± 1 kcal/mol, barrier 61 ± 1 kcal/mol
  CN[SiH](CF)CO[SiH2]N.[H][H]   reaction energy 6 ± 1 kcal/mol, barrier 69 ± 1 kcal/mol
  C.CO[SiH](N)N[SiH2]CF   reaction energy -44 ± 1 kcal/mol, barrier 76 ± 1 kcal/mol
  CN[SiH](C)CF.N[SiH2]O   reaction energy -25 ± 1 kcal/mol, barrier 88 ± 2 kcal/mol

---

C=C1SCC=C1C
  C=C/C(C)=C1/CS1   reaction energy 27 ± 1 kcal/mol, barrier 57 ± 2 kcal/mol  ([1,5] shift of a group)
  C=CC1(C)SC1=C   reaction energy 29 ± 1 kcal/mol, barrier 62 ± 2 kcal/mol  ([1,3] shift of a group)
  Cc1ccsc1C   reaction energy -14 ± 1 kcal/mol, barrier 80 ± 1 kcal/mol  ([1,5] hydrogen shift)